Calculated reaction energies (gas phase, electronic energies; products apart; from a machine-learned potential, ±0.6 kcal/mol)

reaction, reaction energy (kcal/mol)
C=CCOC(=S)CC=O>>C=CCSC(=O)CC=O,-12.6
C=CCOC(=S)CC=O>>CC1COC(=S)C=CO1,-6.7
C=CCOC(=S)CC=O>>OC1CC=COC(=S)C1,-7.0
C=CCOC(=S)CC=O>>C=CCO/C(S)=C\C=O,+12.4
C=CCOC(=S)CC=O>>C=CCO/C(S)=C/C=O,+6.2
C=CCOC(=S)CC=O>>O=CCC1OC=CCS1,-7.7
C=CCOC(=S)CC=O>>C=CCOC1=CC(O)S1,+19.6
COC(=S)CC1CO1>>C=C(OC)SCC=O,-5.9
COC(=S)CC1CO1>>COC(=S)/C=C/CO,-12.9
COC(=S)CC1CO1>>COC(=S)CCC=O,-22.8
COC(=S)CC1CO1>>COC(=S)CC(C)=O,-27.9
COC(=S)CC1CO1>>CO/C(S)=C\C1CO1,+16.3
COC(=S)CC1CO1>>CO.S=C=CC1CO1,+35.4